Lowest calculated barriers found (gas phase, electronic energies; relative to the pair in contact; products in contact; ±0.7 kcal/mol)

# SCc1ccc(Cl)cc1.[C-]#N
1. C#N.[S-]Cc1ccc(Cl)cc1; Ea = 0.8 kcal/mol   energy change -5.4 kcal/mol  (hydrogen transfer between molecules)
2. N#CC1C=C(CS)[CH-]C=C1Cl; Ea = 33.4 kcal/mol   energy change +26.5 kcal/mol  (addition)
3. N#CC1(CS)C=C[C-](Cl)C=C1; Ea = 33.7 kcal/mol   energy change +24.8 kcal/mol  (addition)
4. N#Cc1ccc(CS)cc1.[Cl-]; Ea = 35.3 kcal/mol   energy change -38.3 kcal/mol  (substitution at carbon)
5. N#CCc1ccc(Cl)cc1.[SH-]; Ea = 69.8 kcal/mol   energy change -11.0 kcal/mol  (substitution at carbon)

# [N-]=[N+]=NCS.[N-]=[N+]=[N-]
1. [N-]=[N+]=N.[N-]=[N+]=NC[S-]; Ea = 1.5 kcal/mol   energy change -1.6 kcal/mol  (hydrogen transfer between molecules)
2. [N-]=[N+]=NCN=[N+]=[N-].[SH-]; Ea = 34.0 kcal/mol   energy change +13.3 kcal/mol  (substitution at carbon)
3. C#N.N#N.[N-]=[N+]=N.[SH-]; Ea = 41.6 kcal/mol   energy change -52.9 kcal/mol

# CC(=O)NCS.CC(=O)[O-]
1. CC(=O)NC[S-].CC(=O)O; Ea = 10.3 kcal/mol   energy change +8.0 kcal/mol  (hydrogen transfer between molecules)
2. C=N.CC(=O)OC(C)=O.[SH-]; Ea = 56.6 kcal/mol   energy change +41.9 kcal/mol

# CN(C)CS.[NH4+]
1. C=[N+](C)C.N.S; Ea = 5.2 kcal/mol   energy change +2.4 kcal/mol  (loss of ammonia)